Partners for O=C=CC(F)(F)F: lowest calculated barriers found (gas phase, electronic energies; relative to separate molecules; closed-shell steps only; from a machine-learned potential, ±0.7 kcal/mol)

| partner | products | barrier (kcal/mol) | reaction energy (kcal/mol) |
|---|---|---|---|
| dimethylborane | CB(C)C(C=O)C(F)(F)F | 6 | -36 |
| ozone | O=C1OOOC1C(F)(F)F | 13 | -64 |
| hydroxyborane | BC(C(=O)O)C(F)(F)F | 14 | -4 |
| nitric acid | O=[N+]([O-])O/C(O)=C/C(F)(F)F | 16 | -5 |
| furan | FC(F)(F)/C=C1/O[C@@H]2C=C[C@H]1O2 | 17 | 1 |
| boron trifluoride | O=C(F)C(B(F)F)C(F)(F)F | 20 | 6 |
| pyrrole | O/C(=C\C(F)(F)F)C1C=CC=N1 | 20 | -6 |
| hydroxylamine | ON/C(O)=C/C(F)(F)F | 22 | -18 |
| ammonia | N/C(O)=C/C(F)(F)F | 24 | -20 |
| hydrogen chloride | O=C(Cl)CC(F)(F)F | 25 | -27 |
| imidazole | O/C(=C\C(F)(F)F)C1C=NC=N1 | 27 | -4 |
| hydrogen cyanide | O=C1N=CC1C(F)(F)F | 40 | -7 |
| phosphine | O=C(P)CC(F)(F)F | 45 | -26 |
| N,N-dimethylvinylamine | CN(C)CCOC#CC(F)(F)F | 56 | 24 |